[1,2] shift of a group: 11 computed examples (gas phase, no zero-point energy; closed-shell steps only; machine-learned potential)

(barrier, reaction energy; eV)
- C/C=C1/[SiH2]SC1(S)SC → C/C=C1/[SiH2]S[S+](C)[C-]1S: 1.10 ± 0.03, 0.81 ± 0.03
- C=C(CN)PCN → C=C(CN)[PH](=C)N: 3.34 ± 0.02, 0.55 ± 0.02
- C[C@H]1[C@H]2C[C@H]2[C@@H]1N=O → C[C@H]1[C@H]2C[C@H]2C=[N+]1[O-]: 1.55 ± 0.02, -1.26 ± 0.02
- C1=C2CSC(N1)S2 → [C]1S[C@H]2N[C@@H]1CS2: 0.66 ± 0.02, -0.19 ± 0.02
- CCC1BC(=N)O1 → CCC1O[BH-]1C#[NH+]: 0.30 ± 0.02, -0.37 ± 0.02
- N[C@H]1BC(=O)N[C@@H]1CO → [NH2+]=C[BH-]1C(=O)NC1CO: 0.86 ± 0.03, 0.34 ± 0.03
- [O-][n+]1snc2c1C=NC2F → [O-]N1[S+]=NC2(F)C=NC=C12: 2.62 ± 0.03, 2.05 ± 0.09
- O=CC1=CC(S)C1 → O=CC1=C[SH+][CH-]C1: 2.95 ± 0.09, 1.67 ± 0.02
- CSC(CN)OC(C)C → CC(C)O[S+](C)[CH-]CN: 2.90 ± 0.03, 1.85 ± 0.03
- N#[N+]c1cccc(-c2ccc([N+](=O)[O-])cc2)c1 → N#[N+]c1cccc(-c2ccc(ON=O)cc2)c1: 2.66 ± 0.05, -0.16 ± 0.05
- CCCC(Cl)(CCl)PC → CCCC(CCl)=[PH](C)Cl: 2.13 ± 0.03, 0.37 ± 0.03